Partners for SCc1cccs1: lowest calculated barriers found (gas phase, electronic energies; relative to separate molecules; machine-learned potential, ±3 kJ/mol)

barrier and reaction energy in kJ/mol
hydrogen bromide → SCC1=C[CH-]C[S+]1Br   85   +64
phosphaethene → CPC1C=CS/C1=C\S   86   -62
cyclopentadiene → SCC1=C[C@H]2[C@@H](S1)[C@@H]1C=C[C@H]2C1   104   -52
formic acid → O=COC1C=C(CS)SC1   163   +15
pyridine → SCC1=C[C@H]2[C@@H](S1)[C@H]1C=C[C@@H]2N=C1   164   +50
methanethiol → CS[C@H]1C=C[C@H](CS)S1   184   -14